Loss of formaldehyde, calculated (electronic energies, gas phase; products apart; closed-shell steps only)

reaction energy in eV
CON(C)C1N=C1O | C/N=C/C(=N)O.C=O | -2.31 ± 0.02
C/C=C(\C)C(C)(Cl)CO | C=O.CC/C(C)=C(/C)Cl | 0.87 ± 0.03
CO/C=C(\N)CO | C=O.CO/C=C\N | 0.99 ± 0.02
O=C=C(CO)CCO | C=O.O=C=CCCO | 0.90 ± 0.01
N=C(CO)CC1CCC1 | C=O.N=CCC1CCC1 | 1.10 ± 0.03
N=C(CO)c1ccco1 | C=O.N=Cc1ccco1 | 1.09 ± 0.03
C[C@@H]1COCO[C@]1(N)Cl | C=O.CC(CO)C(=N)Cl | 1.13 ± 0.03
N=CCO | C=N.C=O | 1.11 ± 0.01
N=CCCCO | C=O.CCC=N | 0.87 ± 0.02
COC(F)(N=O)C1CC1 | C=O.O/N=C(\F)C1CC1 | 0.01 ± 0.03
C/C=C(\C)C(C)(Cl)CO | C/C=C(\C)C(C)Cl.C=O | 0.86 ± 0.03
CCCC(C)(Cl)OC | C=O.CCCC(C)Cl | 0.63 ± 0.02
COC(C)=N | C=O.C[C]N | 2.69 ± 0.02
C=CC1(C)CNCO1 | C=O.CC1=CCNC1 | 0.77 ± 0.03
O=C=C(CO)CCO | C=O.OC#CCCO | 2.17 ± 0.01